Calculated relative energies of isomers, kcal/mol (gas phase, no zero-point energy; best shapes found; ±0.6 kcal/mol)

| isomer | energy |
|---|---|
| CNCCC1NNC1=S | 0.0 |
| CNCCC1NN=C1S | 7.1 |
| CNCC[C@H]1N=N[C@H]1S | 8.1 |
| CNCC[C@H]1NN2S[C@@H]12 | 26.0 |

| isomer | energy |
|---|---|
| CC1=NSCC(C)[SiH2]1 | 0.0 |
| C=C1NSCC(C)[SiH2]1 | 7.1 |
| CC(=N)[SiH2]C(C)C=S | 8.1 |
| C=C(N)[SiH2]C(C)C=S | 9.0 |

| isomer | energy |
|---|---|
| CC1=CC2(C1)SC2=O | 0.0 |
| COC(=S)C1=CC=C1 | 40.5 |
| COC(=S)C12C=C1C2 | 55.5 |
| C=C=CC1=C(OC)S1 | 56.2 |

| isomer | energy |
|---|---|
| CCN[Si](O)(CCl)C(C)=O | 0.0 |
| C=C(O)[Si](O)(CCl)NCC | 5.0 |
| C[C@H]1N[Si@@](O)(CCl)[C@@]1(C)O | 7.7 |
| CC[NH2+][Si]([O-])(CCl)C(C)=O | 16.9 |
| CCN1[C@](C)(O)[Si@]1(O)CCl | 32.0 |

| isomer | energy |
|---|---|
| C=CC(F)=C(C)C | 0.0 |
| C=C(C)/C=C\CF | 6.6 |
| CC(C)=C=CCF | 16.5 |
| CC(C)=C1CC1F | 22.9 |
| CC(C)(F)C1=CC1 | 32.6 |

| isomer | energy |
|---|---|
| C=C=C1N=C(CC)OP1C | 0.0 |
| C=PC(C)=C=NC(=O)CC | 17.6 |
| C=C1/C(=N/C(=O)CC)P1C | 26.9 |
| C=C1P=C1/N=C(/CC)OC | 43.5 |
| CC1=C(N2C(=O)C2C)P1C | 49.5 |